Calculated reactions, lowest barriers found (gas phase, electronic energies; relative to separate molecules; closed-shell steps only)

Start: C#CN1CC1Br.COCCOC

| product | reaction energy (kJ/mol) | barrier (kJ/mol) |
|---|---|---|
| C=C([C@H](COC)OC)N1C[C@H]1Br | -203 ± 4 | 255 ± 9 |